Ring opening: 15 computed examples (gas phase, electronic energies; closed-shell steps only)

reaction energy, barrier in kJ/mol
NC1=C(S)C(S)O1 → NC(=O)/C(S)=C/S: -158 ± 2, 44 ± 2
CCC1O/C1=[S+]\[c-]1ccc(Cl)n1 → CC/C=C([O-])\[S+]=C1/C=CC(Cl)=N1: -89 ± 9, 64 ± 9
CC1=C(Br)N(C)O1 → C/N=C(\Br)C(C)=O: -263 ± 2, 73 ± 9
CC1=C(Br)OCN1C → C=[N+](C)/C(C)=C(\[O-])Br: +17 ± 2, 73 ± 2
C[C@@]1(N)/C(=C\N)C(=S)[C@H]1O → C/C(N)=C(C=[NH2+])\C([S-])=C\O: +69 ± 9, 87 ± 3
CC1(F)NS1 → C/C(F)=[NH+]\[S-]: -5 ± 2, 96 ± 1
CC/C(F)=N/C1CC=N1 → C=C/N=C/N=C(\F)CC: -41 ± 3, 116 ± 3
CC1=C([SiH](C)CO)CN1 → C=C(C(C)=N)[SiH](C)CO: -69 ± 3, 123 ± 3
CN1NNC1=S → C/N=C(\[S-])[NH+]=N: -14 ± 2, 136 ± 2
O=C(C#CCl)C1CC=N1 → C=C/N=C/C(=O)C#CCl: -32 ± 3, 137 ± 3
CCC1(OC)NO1 → CC/C(=[NH+]\[O-])OC: +12 ± 2, 170 ± 2
C=CC1(CCl)CC=CC=N1 → C=C/C=C\N=C(\C=C)CCl: +62 ± 3, 183 ± 3
CC1=NN=CSC1 → C=C(C)/N=N/C=S: +99 ± 2, 205 ± 9
C#CN1C=NC=C(N)C1 → C#C/N=C\N=C/C(=C)N: +53 ± 3, 258 ± 3
CC1=NCC(C(C)(C)F)N1 → C=N[C-](C)/[NH+]=C/C(C)(C)F: +212 ± 3, 336 ± 9